Loss of hydrogen fluoride, calculated barrier (electronic energies, gas phase; closed-shell steps only; ±2 kJ/mol)

barrier in kJ/mol
- CNC1(F)CCO1 → C/N=C1\CCO1.F: 160
- CC1=C(C)C(C)(F)NCC1 → CC1=CCNC(C)=C1C.F: 153
- CC1C=NN=C(F)N1 → CC1C=NN=C=N1.F: 302
- CP(F)CC(=O)CN → C/P=C\C(=O)CN.F: 263
- CCCC(F)C=C(C)C → CC/C=C/C=C(C)C.F: 241
- C=CC(F)CC(=C)S → C=C=CCC(=C)S.F: 308
- N=CCC1(F)C=CC1 → F.N=CCC1=CC=C1: 321
- CC(N)(F)C(=O)SN → CC(=N)C(=O)SN.F: 204
- C=C(F)C(F)C(C)C → C=C(F)C=C(C)C.F: 266
- NC[C@@]1(F)CSCC[C@H]1N → F.NCC1=C(N)CCSC1: 251
- CNC(F)CSC → C/N=C\CSC.F: 179
- CC[C@@H]1C[C@]1(C)F → CCC1C=C1C.F: 315
- N[C@@]1(F)CO[C@@H]1Br → F.N=C1COC1Br: 215
- CC/C(F)=C(\O)C/N=C/O → CC=C=C(O)C/N=C/O.F: 324
- NC(F)=C=CCP → F.N=C=C=CCP: 194